Computed reactions, easiest found (electronic energies, gas phase; products apart; closed-shell steps only)

{"reactant": "CCC(COC)SC", "reactions_kj_mol": [{"product": "CC/C=C/OC.CS", "reaction_energy": 82, "barrier": 306, "error": 9, "type": "loss of methanethiol"}, {"product": "C/C=C\\COC.CS", "reaction_energy": 103, "barrier": 322, "error": 3, "type": "loss of methanethiol"}, {"product": "C.C/C=C(\\S)COC", "reaction_energy": 67, "barrier": 357, "error": 9, "type": "loss of methane"}, {"product": "C.CCC(C=O)SC", "reaction_energy": -11, "barrier": 374, "error": 9, "type": "loss of methane"}, {"product": "COCCC(C)SC", "reaction_energy": 2, "barrier": 404, "error": 2}]}

{"reactant": "C#C[C@](C)(O)C1=C[C@@](C)(O)O1", "reactions_kj_mol": [{"product": "C#CC(C)(O)C(=O)/C=C(\\C)O", "reaction_energy": -114, "barrier": 56, "error": 2, "type": "ring opening"}, {"product": "C=C1O[C@]1(C)C1=C[C@@](C)(O)O1", "reaction_energy": 4, "barrier": 320, "error": 2}, {"product": "C#C.CC(=O)C1=CC(C)(O)O1", "reaction_energy": 51, "barrier": 324, "error": 2, "type": "loss of acetylene"}]}

{"reactant": "CC[C@H]1N=C[C@@](C)(O)N1", "reactions_kj_mol": [{"product": "CCC1N=CC(C)=N1.O", "reaction_energy": 13, "barrier": 199, "error": 3, "type": "loss of water"}, {"product": "CCC(N)/N=C\\C(C)=O", "reaction_energy": 54, "barrier": 282, "error": 3}, {"product": "C=NC(CC)NC(C)=O", "reaction_energy": -16, "barrier": 289, "error": 3}, {"product": "C.CCC1N=CC(=O)N1", "reaction_energy": -20, "barrier": 304, "error": 3, "type": "loss of methane"}, {"product": "C.CCc1ncc(O)[nH]1", "reaction_energy": -2, "barrier": 322, "error": 3, "type": "loss of methane"}]}

{"reactant": "CC[C@]1(ON)C[C@]1(C)Cl", "reactions_kj_mol": [{"product": "C=C1CC1(CC)ON.Cl", "reaction_energy": 128, "barrier": 282, "error": 3, "type": "loss of hydrogen chloride"}, {"product": "CCC1(ON)C=C1C.Cl", "reaction_energy": 155, "barrier": 297, "error": 3, "type": "loss of hydrogen chloride"}]}